Calculated barriers (electronic energies, gas phase; relative to separate molecules)

C#[N+][O-].O=CCC(=O)O

| product | barrier (eV) |
|---|---|
| O=C(O)CC1OC=NO1 | 0.61 ± 0.03 |
| O=CCC1(O)OC=NO1 | 0.92 ± 0.03 |
| O=C(O)/C=C/O/C=N\O | 1.22 ± 0.03 |
| O=CCC(=O)O/C=N\O | 1.53 ± 0.03 |
| C=[N+]([O-])OC(=O)CC=O | 1.61 ± 0.03 |
| O=CCC(=O)O/N=C\O | 1.74 ± 0.03 |
| O=CCC(=O)O.[C-]#[N+]O | 1.92 ± 0.03 |

C#[N+][O-].CC(=O)c1ccccc1

| product | barrier (eV) |
|---|---|
| CC(=O)C1=CC=C[C@H]2ON=C[C@@H]12 | 0.77 ± 0.04 |
| CC(=O)[C@]12C=CC=C[C@H]1C=NO2 | 0.78 ± 0.04 |
| CC(=O)C1=CC=C[C@H]2C=NO[C@@H]12 | 0.96 ± 0.04 |
| CC(=O)[C@]12C=CC=C[C@H]1C=[N+]2[O-] | 1.71 ± 0.09 |
| CC(=O)[C@@H]1C=C[C@@H](C#[N+][O-])C=C1 | 2.06 ± 0.04 |

C#[N+][O-].O=CCB(O)O

| product | barrier (eV) |
|---|---|
| O=CC[B-]1(O)ON=C[OH+]1 | 0.86 ± 0.03 |
| O=CCB(O)O/C=N\O | 1.64 ± 0.03 |

C#[N+][O-].CC(=O)C(=O)O

| product | barrier (eV) |
|---|---|
| CC1(C(=O)O)OC=NO1 | 0.64 ± 0.03 |
| CC(=O)C1(O)OC=NO1 | 0.94 ± 0.03 |
| CC(=O)C(=O)O/N=C\O | 1.65 ± 0.03 |

C#[N+][O-].N#CCCC=O

| product | barrier (eV) |
|---|---|
| N#CCCC1OC=NO1 | 0.61 ± 0.03 |
| O=CCCc1ncno1 | 0.73 ± 0.03 |

C#[N+][O-].CC=O

| product | barrier (eV) |
|---|---|
| CC1OC=NO1 | 0.63 ± 0.02 |
| CC(=O)/C=N\O | 1.51 ± 0.02 |

C#[N+][O-].CSC(C)=O

| product | barrier (eV) |
|---|---|
| CS/C=N\OC(C)=O | 0.86 ± 0.02 |
| CSC1(C)OC=NO1 | 0.94 ± 0.02 |
| CSC(C)=O.[C-]#[N+]O | 1.54 ± 0.03 |
| CSC(=O)C/C=N\O | 1.97 ± 0.02 |
| C#N.CC(=O)S(C)=O | 2.13 ± 0.02 |

C#[N+][O-].CC(=O)Cl

| product | barrier (eV) |
|---|---|
| CC1(Cl)OC=NO1 | 0.85 ± 0.02 |
| CC(=O)O/N=C\Cl | 1.09 ± 0.02 |
| CC(=O)C#[N+][O-].Cl | 1.66 ± 0.02 |
| [CH]N(Cl)OC(C)=O | 1.81 ± 0.02 |
| C=C(O)Cl.[C-]#[N+]O | 2.25 ± 0.02 |

O=CCOc1ccccc1.c1ccoc1

| product | barrier (eV) |
|---|---|
| C1=C[C@H]2O[C@@H]1O[C@H]2COc1ccccc1 | 0.95 ± 0.03 |

O=CCc1cccs1.c1ccoc1

| product | barrier (eV) |
|---|---|
| C1=C[C@H]2O[C@@H]1O[C@H]2Cc1cccs1 | 1.09 ± 0.04 |
| C1=CC(O/C=C\c2cccs2)CO1 | 1.57 ± 0.04 |
| O=C/C=C1\SC=C[C@H]1[C@@H]1C=COC1 | 1.77 ± 0.04 |
| O=CCC1(c2ccoc2)C=CCS1 | 2.66 ± 0.04 |
| O=CCc1sccc1C1C=COC1 | 3.92 ± 0.10 |

O=CCS.c1ccoc1

| product | barrier (eV) |
|---|---|
| SC[C@H]1O[C@@H]2C=C[C@H]1O2 | 1.07 ± 0.03 |
| O=C(CS)C1C=COC1 | 2.70 ± 0.03 |

O=CCC1CO1.c1ccoc1

| product | barrier (eV) |
|---|---|
| C1=C[C@H](O/C=C/[C@@H]2CO2)CO1 | 1.93 ± 0.02 |
| C1=CO[C@H](O/C=C/[C@H]2CO2)C1 | 1.97 ± 0.02 |
| O=C[C@@H]([C@H]1C=CCO1)[C@@H]1CO1 | 2.42 ± 0.02 |
| O=C[C@H]([C@H]1C=CCO1)[C@H]1CO1 | 2.49 ± 0.02 |
| O=CC[C@]1([C@H]2C=CCO2)CO1 | 2.65 ± 0.02 |
| O=CC[C@]1([C@@H]2C=CCO2)CO1 | 2.65 ± 0.02 |
| O=CC[C@H]1O[C@H]1[C@H]1C=CCO1 | 2.74 ± 0.02 |